Computed reactions, easiest found (electronic energies, gas phase; reactants and products apart; ±0.7 kcal/mol)

product, reaction energy, barrier (kcal/mol)

From B1CC1C1CC1.CP/C=C(/C)S
C/C(S)=C/PCBC(C)C1CC1	-46.1	10.7

* * *

From C=C/N=C\O.NN1[SiH2]C1S
C/C=N/C=O.NN1[SiH2]C1S	-7.4	29.2

* * *

From C[C@H]1CN2[C@@H](O)[C@@H]2C(=O)O1
CC1CN(C=O)CC(=O)O1	-30.4	42.7
C[C@H]1CN[C@H](C=O)C(=O)O1	-16.2	42.9
C[C@H]1CN2[C@H]3[C@@](O)(O1)[C@]32O	52.5	103.6